Addition, calculated reaction energy and barrier (gas phase, electronic energies; relative to separate molecules; closed-shell steps only; ±0.8 kcal/mol)

reaction energy, barrier in kcal/mol
- N1=NON1.O=C1OC=C(CF)O1 → O=C1O/C(=C\F)C(N2NNO2)O1: 16.5, 53.1
- COS(=O)(=O)OCP(C)C.F → COS(=O)(O)(F)OCP(C)C: 36.5, 42.2
- NC=C=CP.OCC(=S)CO → NC(C#CP)C(S)(CO)CO: -24.8, 22.5
- N#C/C(Br)=C\F.O=C=C(S)C=O → O=C=C(S)C(=O)/N=C/C(Br)=C\F: -18.7, 33.7
- COS(=O)(=O)OC.CP(C)C → COS(=O)(O)(CP(C)C)OC: 50.5, 86.8
- O=c1[nH]sc(=O)o1.OC(O)=C1CO1 → O=C1O[C@@](O)([C@@]2(C(=O)O)CO2)NS1: -46.0, 4.7
- COS(=O)(=O)OCCCl.NN → COS(=O)(O)(NN)OCCCl: 40.0, 52.1
- BO.C=C(C)COS(=O)(=O)OC → COS(=O)(=O)OCC(C)(C)BO: -32.9, 18.5
- CCC(=S)CC.CSC(=O)NN → CCC(S)(CC)O/C(=N\N)SC: 5.0, 38.2
- COS(=O)(=O)OCCO.O=COO → COS(=O)(O)(OCCO)OOC=O: 40.0, 41.8
- C=CCC(N)=O.N=C1CC(=O)N1 → CC(CC(N)=O)NC1=NC(=O)C1: -22.1, 45.2
- COS(=O)(=O)OC.NO → COS(=O)(O)(NO)OC: 44.2, 59.5
- C=COC.COS(=O)(=O)OCC(C)=O → C=C(COS(=O)(=O)OC)OC(C)OC: -9.3, 37.8
- CCCOS(=O)(=O)OC.CS → CCCOS(=O)(O)(CS)OC: 53.4, 86.8
- COS(=O)(=O)OC.P → CO[SH](=O)(OC)OP: 47.8, 78.9